Computed reactions, easiest found (gas phase, electronic energies; products apart; ±0.6 kcal/mol)

From CCC1(SC)CCB1O
* CCC(=S)CCB(C)O, energy change -14.6 kcal/mol   activation energy 35.7 kcal/mol
* CCC(B=O)(CC)SC, energy change -16.2 kcal/mol   activation energy 51.7 kcal/mol
* CCC(CCB=O)SC, energy change -17.1 kcal/mol   activation energy 53.5 kcal/mol
* CCC1=CCB1O.CS, energy change +21.7 kcal/mol   activation energy 64.1 kcal/mol  (loss of methanethiol)